[1,3] shift of a group, calculated (electronic energies, gas phase; closed-shell steps only)

reaction energy, barrier in kJ/mol
- CON(C)P(C)/C(C)=C1\CN1 → CON(C)P(C)C1(C)CC1=N: -26 ± 3, 176 ± 9
- NC/C=C/CCl → C=CC(Cl)CN: -5 ± 2, 202 ± 2
- ClC/C=C\Br → C=CC(Cl)Br: 8 ± 1, 236 ± 8
- NC1(F)COC=CCN1[SiH3] → N[C@]1(F)C[C@H](C=O)CN1[SiH3]: -82 ± 3, 312 ± 3
- O=C(F)C1(Br)NC1=O → O=c1[nH]c(Br)c(F)o1: -90 ± 2, 93 ± 2
- CB(O)OC#N → CB(O)N=C=O: -84 ± 2, 175 ± 2
- CC(C)/C=C/CCl → C=CC(Cl)C(C)C: -1 ± 2, 206 ± 2
- CCOC(=N)N → CCNC(N)=O: -79 ± 2, 238 ± 2
- BC1=C=C(Br)CCC1 → BC1(Br)C#CCCC1: 67 ± 2, 107 ± 3
- CS/C=C/CCl → C=CC(Cl)SC: 7 ± 2, 166 ± 2
- N/C=C(\N)[C@H](F)[C@H]1CS1 → N/C(=C/[C@H]1CS1)[C@@H](N)F: -20 ± 3, 212 ± 3
- CO/C=C/CCl → C=CC(Cl)OC: 5 ± 2, 161 ± 2
- CC(=O)OC(=[NH2+])C1=CC1 → CC(=O)[NH2+]C(=O)C1=CC1: 100 ± 3, 147 ± 3
- COC/C=C\CCl → C=CC(Cl)COC: -7 ± 2, 218 ± 2
- C/N=C(\N=C(\Cl)Br)OC → CN=C=NC(Cl)(Br)OC: 29 ± 3, 215 ± 3